Calculated reactions, lowest barriers found (gas phase, no zero-point energy; reactants and products apart; ±1 kcal/mol)

reaction, barrier, reaction energy (kcal/mol)
CC(C)[C@@]12C[C@]1(OC=N)[C@@H]2C>>C=C(/C(=C\C)OC=N)C(C)C,43.1,-25.4
CC(C)[C@@]12C[C@]1(OC=N)[C@@H]2C>>CC1=C2CC12C(C)C.NC=O,70.5,+22.7
C=C(F)CCN.C=C=c1ocnc1=C>>C=C1c2ocnc2CCC1(F)CCN,18.6,-72.3
C=C(F)CCN.C=C=c1ocnc1=C>>C=C=C1OC(C/C(F)=C/CN)NC1=C,38.2,-9.3
C=C(F)CCN.C=C=c1ocnc1=C>>C=C=C1O[C@@H]2C[C@](F)(CCN)CC1=N2,43.7,+15.3
C=C(F)CCN.C=C=c1ocnc1=C>>C=C=C1O[C@@H]2C[C@@](F)(CCN)CC1=N2,47.0,+13.5